Isomers, calculated energies in eV (gas phase, no zero-point energy; best shapes found; ±0.02 eV)

CC1CN(C=O)C1 < CC1(C=O)CNC1 < C=NC/C(C)=C/O < CC12CN(C1)C2O
0.00, 0.60, 0.64, 1.99

---

C[Si]1(CN)C=NBO1 < C[Si]1(CN)BC=NO1 < C[Si]1(C=[NH2+])[BH2-]C=NO1 < C[Si]12BCN(NC1)O2 < C[Si]1(CN)ON2CB21
0.00, 3.96, 4.32, 4.87, 5.45

---

C/C=C1\BOCC1Cl < C=C/C(BO)=C(\C)Cl < C=C(Cl)/C(BO)=C/C
0.00, 0.21, 0.22

---

CSC1=N[C@@H](Br)C=N[C@H]1C=O < CSC1(/C=C\O)N=CC(Br)=N1 < CS[C@]12N=C(Br)CN1[C@H]2C=O
0.00, 0.06, 0.86